Calculated relative energies of isomers, eV (electronic energies, gas phase; best shapes found; from a machine-learned potential, ±0.02 eV)

CCC(P)OC(=O)S < CC[C@H]1O[C@H](S)OP1 < CC[C@H]1O[C@@H](S)OP1 < CCC(P)OC(O)=S
0.00, 0.12, 0.19, 0.42